Calculated reaction path (electronic energies, gas phase; ±0.5 kcal/mol)

C[C@@H]1C[C@]1(F)C=C=O → C=CC/C(F)=C\C=O

15
reactant, positions in Å
C -0.4 -1.7 -0.4
C -0.8 -0.6 0.5
C -1.2 0.8 -0.0
C 0.1 0.6 0.7
F 0.0 1.1 2.0
C 1.4 0.7 0.1
C 1.6 1.7 -0.8
O 1.8 2.5 -1.6
H 0.3 -2.4 0.1
H 0.2 -1.3 -1.3
H -1.2 -2.2 -0.8
H -1.3 -0.9 1.4
H -2.0 1.3 0.5
H -1.1 0.9 -1.1
H 2.3 0.1 0.5

15
transition state, 44 kcal/mol above the reactant
C -0.6 -1.1 -1.0
C -1.1 -0.5 0.2
C -1.2 1.0 0.3
C 0.1 0.8 1.0
F 0.0 0.8 2.4
C 1.4 0.6 0.5
C 1.7 0.1 -0.8
O 2.4 0.2 -1.7
H 0.7 -0.9 -0.9
H -0.8 -0.6 -1.9
H -0.6 -2.2 -1.0
H -1.4 -1.1 1.1
H -1.9 1.4 0.9
H -1.1 1.5 -0.6
H 2.2 0.6 1.2

15
product, -7 kcal/mol relative to the reactant
C -1.6 -1.7 -0.8
C -1.4 -0.9 0.3
C -0.9 0.5 0.2
C 0.4 0.6 1.0
F 0.2 0.5 2.3
C 1.7 0.9 0.6
C 2.0 1.0 -0.8
O 3.2 1.1 -1.2
H 1.2 0.9 -1.6
H -1.4 -1.3 -1.8
H -2.0 -2.7 -0.7
H -1.6 -1.3 1.3
H -1.6 1.2 0.6
H -0.7 0.7 -0.9
H 2.4 0.9 1.3

Changing bonds at start, saddle and product (Å; atoms numbered as listed): C1–H9 1.09, 1.31, 3.95; C2–C4 1.49, 1.94, 2.48; C7–H9 4.40, 1.40, 1.10


C[CH+]CC1CO1 → CC[CH+]C1CO1 ([1,2] hydrogen shift)

15
reactant, positions in Å
C 0.0 -1.9 1.5
C 0.0 -0.6 0.9
C 0.1 -0.4 -0.5
C 0.6 1.0 -0.9
C -0.4 2.0 -1.4
O 0.1 2.0 0.0
H -0.7 -2.0 2.4
H -0.0 -2.8 0.8
H 1.0 -1.9 2.0
H -0.1 0.2 1.5
H 0.5 -1.2 -1.1
H -1.0 -0.4 -0.6
H 1.6 1.1 -1.1
H 0.0 2.8 -1.9
H -1.4 1.8 -1.5

15
transition state, 3 kcal/mol above the reactant
C -0.3 -2.0 1.4
C -0.2 -0.6 0.8
C 0.5 -0.3 -0.4
C 0.8 1.0 -0.9
C -0.2 2.0 -1.2
O 0.5 2.1 -0.0
H -1.2 -2.1 1.9
H -0.1 -2.7 0.6
H 0.5 -2.0 2.1
H -0.3 0.3 1.4
H 0.8 -1.2 -1.0
H -1.0 -0.5 -0.1
H 1.7 1.1 -1.5
H -0.1 2.7 -1.9
H -1.3 1.7 -1.0

15
product, -4 kcal/mol relative to the reactant
C -0.1 -1.6 1.3
C -0.8 -0.6 0.4
C 0.2 -0.4 -0.7
C 1.0 0.7 -0.7
C 0.1 2.0 -0.9
O 0.8 1.7 0.3
H -0.8 -1.9 2.1
H 0.2 -2.5 0.8
H 0.7 -1.2 1.8
H -1.1 0.3 0.9
H 0.3 -1.2 -1.4
H -1.7 -1.1 -0.1
H 1.9 0.7 -1.3
H 0.5 2.7 -1.6
H -1.0 1.9 -0.8

Changing bonds at start, saddle and product (Å; atoms numbered as listed): C3–H12 1.13, 1.53, 2.10; C2–H12 1.87, 1.20, 1.09